Loss of hydrogen sulfide, calculated reaction energy (gas phase, no zero-point energy; products apart; closed-shell steps only; ±0.7 kcal/mol)

reaction energy in kcal/mol
- CN(O)C(C)(F)C(S)(S)C#N → CN(O)C(C)(F)C(=S)C#N.S: 14.1
- C[C@@H](S)[C@@H](N)Br → C/C=C(\N)Br.S: 25.3
- C=C1CN[C@@](S)([C@H](O)Br)O1 → C=C1CN=C(C(O)Br)O1.S: 7.5
- C[C@@H](N)[Si@](C)(F)C(=N)S → C[C@@H](N)[Si@](C)(F)C#N.S: -1.4
- CN(C)C[C@@]1(Cl)OCC[C@H]1S → CN(C)CC1(Cl)C=CCO1.S: 21.6
- C[C@@H](CN[SiH3])[C@@H](O)S → CC(C=O)CN[SiH3].S: 11.2